Computed reactions and their energies (gas phase, no zero-point energy; reactants and products apart; closed-shell steps only)

**CC/C(N)=C(\C)C(C)(P)CC**
→ CCC(=N)/C(C)=C(/C)CC.P: energy change 59 ± 3 kJ/mol
→ CCC(=N)[C@@H](C)[C@](C)(P)CC: energy change -17 ± 3 kJ/mol
→ CCC(=N)[C@@H](C)[C@@](C)(P)CC: energy change -19 ± 3 kJ/mol


**C=CCCC(=O)[C@@H](O)[C@H]1CO1**
→ C=CCCC(=O)C(O)C(C)=O: energy change -127 ± 2 kJ/mol


**CSC(=S)Cl.O=c1so/c(=N/O)s1**
→ CS[C@@](S)(Cl)[C@@]1(N=O)OSC(=O)S1: energy change 45 ± 4 kJ/mol


**CC(C)=CC(=S)OC#CO**
→ CC(C)(C=C=S)C(O)=C=O: energy change -118 ± 3 kJ/mol
→ C=C(C)/C=C(\S)OC#CO: energy change 61 ± 3 kJ/mol


**N#CC(O)C(=O)CCF**
→ C=CC(=O)C(O)C#N.F: energy change 49 ± 3 kJ/mol
→ N#C/C(O)=C(\O)CCF: energy change 18 ± 3 kJ/mol
→ O=C(CCF)C1(O)C=N1: energy change 128 ± 3 kJ/mol
→ N#CC(O)/C(O)=C/CF: energy change 43 ± 3 kJ/mol
→ CCF.N#CC=O.[C-]#[O+]: energy change 101 ± 3 kJ/mol
→ N=C=CO.O=C=CCF: energy change 244 ± 3 kJ/mol
→ O=CC(=O)CCF.[C-]#[NH+]: energy change 148 ± 3 kJ/mol
→ N#CC=O.O=CCCF: energy change 109 ± 3 kJ/mol


**O=C(CO)CC1CC1**
→ OC1(CC2CC2)CO1: energy change 82 ± 1 kJ/mol
→ O/C=C(/O)CC1CC1: energy change 61 ± 1 kJ/mol
→ C=C(C)CC(=O)CO: energy change -38 ± 1 kJ/mol
→ OC/C(O)=C/C1CC1: energy change 42 ± 1 kJ/mol
→ C=CCCC(=O)CO: energy change -25 ± 1 kJ/mol
→ C1=CC1.C=C(O)CO: energy change 263 ± 1 kJ/mol
→ CC1COCC(=O)C1: energy change -66 ± 1 kJ/mol
→ C=O.O=CCC1CC1: energy change 111 ± 1 kJ/mol


**CSC1=NC(C#N)=C=CN1C**
→ C#C/C(C#N)=N\C(=N\C)SC: energy change 42 ± 3 kJ/mol
→ C/N=C/C#CC#N.CSC#N: energy change 58 ± 3 kJ/mol
→ CSC1N=C(C#N)C#CN1C: energy change 183 ± 3 kJ/mol


**CC#CCC1(O)CC1**
→ C=C=CC.O=C1CC1: energy change 131 ± 1 kJ/mol
→ CC#CCC(=O)CC: energy change -87 ± 1 kJ/mol
→ C=C=CC.OC1=CC1: energy change 224 ± 1 kJ/mol
→ C/C=C1\CC2(CC2)O1: energy change -5 ± 1 kJ/mol
→ CC#CCC1=CC1.O: energy change 165 ± 1 kJ/mol
→ CC#CC.O=C1CC1: energy change 114 ± 1 kJ/mol


**C=CC(O)(CC)CN**
→ C/C=C(\O)CC.C=N: energy change 90 ± 2 kJ/mol
→ CC[C@@]1(CN)O[C@@H]1C: energy change 46 ± 2 kJ/mol
→ CCC(=O)C(C)CN: energy change -54 ± 2 kJ/mol
→ C=C/C(=C/C)CN.O: energy change 65 ± 2 kJ/mol
→ CC[C@@]1(CN)O[C@H]1C: energy change 43 ± 2 kJ/mol
→ C=C=C(CC)CN.O: energy change 117 ± 2 kJ/mol
→ C=CC(=O)CN.CC: energy change 52 ± 2 kJ/mol
→ C=CC(=O)CC.CN: energy change 58 ± 2 kJ/mol


**N=C(C(=O)CO)C1CC1**
→ NC1(C2CC2)OCC1=O: energy change 43 ± 3 kJ/mol
→ C/C=C/C(=N)C(=O)CO: energy change -32 ± 3 kJ/mol
→ N=C(CO)C1CC1.[C-]#[O+]: energy change 13 ± 3 kJ/mol
→ C=C/C=C(\N)C(=O)CO: energy change -48 ± 3 kJ/mol
→ CCC1N=C1C(=O)CO: energy change 80 ± 3 kJ/mol
→ C=O.N=C(C=O)C1CC1: energy change 107 ± 3 kJ/mol


**C#CC[C@@H]1C[C@@H](C)S1**
→ C#CCC=S.C=CC: energy change 125 ± 2 kJ/mol
→ C#CCC=C.CC=S: energy change 118 ± 2 kJ/mol
→ C#C/C=C/CC(C)S: energy change 9 ± 2 kJ/mol
→ C=C=CC(C)CC=S: energy change 11 ± 2 kJ/mol
→ C#C[C@H]1CS[C@H](C)C1: energy change -59 ± 2 kJ/mol


**COCC(O)C(=O)CC#N**
→ COCC1OC(=N)CC1=O: energy change -15 ± 3 kJ/mol
→ COCC(O)/C(O)=C/C#N: energy change 13 ± 3 kJ/mol
→ CC#N.COCC=O.[C-]#[O+]: energy change 80 ± 3 kJ/mol
→ COC/C(O)=C(\O)CC#N: energy change 37 ± 3 kJ/mol
→ COCC(O)C(=O)C=C=N: energy change 79 ± 3 kJ/mol
→ COC[C@@H](O)C(=O)[C@@H]1C=N1: energy change 171 ± 3 kJ/mol
→ COC.N#CCC(=O)C=O: energy change 104 ± 3 kJ/mol